Lowest calculated barriers found (gas phase, electronic energies; relative to separate molecules; products apart, ions in contact; ±0.6 kcal/mol)

Reactant: Br.c1cc[nH]c1
Product: BrC1C=CCN1
Barrier: 16.0 kcal/mol
Reaction energy: 2.3 kcal/mol

Reactant: Br.c1cc[nH]c1
Product: BrC1CC=CN1
Barrier: 20.9 kcal/mol
Reaction energy: 0.5 kcal/mol

Reactant: Br.c1cc[nH]c1
Product: BrC1C=CNC1
Barrier: 21.0 kcal/mol
Reaction energy: 3.2 kcal/mol

Reactant: Br.CP(C)c1ccc[nH]1
Product: CP(C)C1=[NH+]CC=C1.[Br-]
Barrier: 11.9 kcal/mol
Reaction energy: 1.8 kcal/mol

Reactant: Br.CP(C)c1ccc[nH]1
Product: CP(C)[C@H]1C=C[C@H](Br)N1
Barrier: 17.5 kcal/mol
Reaction energy: 4.6 kcal/mol

Reactant: Br.CP(C)c1ccc[nH]1
Product: CP(C)C1=CCC(Br)N1
Barrier: 19.2 kcal/mol
Reaction energy: 0.6 kcal/mol

Reactant: Br.CP(C)c1ccc[nH]1
Product: CP(C)[C@H]1NC=C[C@@H]1Br
Barrier: 20.1 kcal/mol
Reaction energy: 5.7 kcal/mol

Reactant: C[Si](C)(C)c1ccc[nH]1.Cl
Product: C[Si](C)(C)C1=[NH+]CC=C1.[Cl-]
Barrier: 17.4 kcal/mol
Reaction energy: 5.3 kcal/mol

Reactant: C[Si](C)(C)c1ccc[nH]1.Cl
Product: C[Si](C)(C)C1(Cl)CC=CN1
Barrier: 20.1 kcal/mol
Reaction energy: 6.1 kcal/mol

Reactant: C[Si](C)(C)c1ccc[nH]1.Cl
Product: C[Si](C)(C)C1=CCC(Cl)N1
Barrier: 25.0 kcal/mol
Reaction energy: 3.3 kcal/mol

Reactant: C[Si](C)(C)c1ccc[nH]1.Cl
Product: C[Si](C)(C)[C@H]1NC=C[C@@H]1Cl
Barrier: 25.9 kcal/mol
Reaction energy: 10.6 kcal/mol

Reactant: Cl.Fc1ccc[nH]1
Product: Cl.FC1=NCC=C1
Barrier: 17.4 kcal/mol
Reaction energy: 4.8 kcal/mol

Reactant: Cl.Fc1ccc[nH]1
Product: FC1(Cl)CC=CN1
Barrier: 25.7 kcal/mol
Reaction energy: -4.7 kcal/mol

Reactant: Cl.Fc1ccc[nH]1
Product: F[C@H]1C=C[C@H](Cl)N1
Barrier: 25.9 kcal/mol
Reaction energy: -2.5 kcal/mol

Reactant: Cl.Fc1ccc[nH]1
Product: FC1=CCC(Cl)N1
Barrier: 28.7 kcal/mol
Reaction energy: -1.0 kcal/mol

Reactant: COC(=O)c1ccc[nH]1.Cl
Product: COC(O)(Cl)c1ccc[nH]1
Barrier: 20.9 kcal/mol
Reaction energy: 12.3 kcal/mol

Reactant: COC(=O)c1ccc[nH]1.Cl
Product: COC(=O)[C@H]1C=C[C@H](Cl)N1
Barrier: 31.1 kcal/mol
Reaction energy: 12.6 kcal/mol

Reactant: COC(=O)c1ccc[nH]1.Cl
Product: COC(=O)C1=CCC(Cl)N1
Barrier: 31.6 kcal/mol
Reaction energy: 6.2 kcal/mol

Reactant: COC(=O)c1ccc[nH]1.Cl
Product: CO.O=C(Cl)c1ccc[nH]1
Barrier: 33.4 kcal/mol
Reaction energy: 12.8 kcal/mol

Reactant: COC(=O)c1ccc[nH]1.Cl
Product: COC(=O)[C@H]1NC=C[C@@H]1Cl
Barrier: 37.1 kcal/mol
Reaction energy: 11.3 kcal/mol

Reactant: Brc1ccc[nH]1.Cl
Product: BrC1=NCC=C1.Cl
Barrier: 21.1 kcal/mol
Reaction energy: 11.1 kcal/mol

Reactant: Brc1ccc[nH]1.Cl
Product: ClC1(Br)C=CCN1
Barrier: 23.6 kcal/mol
Reaction energy: 4.8 kcal/mol

Reactant: Brc1ccc[nH]1.Cl
Product: Cl[C@H]1C=C[C@H](Br)N1
Barrier: 26.0 kcal/mol
Reaction energy: 0.8 kcal/mol

Reactant: Brc1ccc[nH]1.Cl
Product: ClC1CC=C(Br)N1
Barrier: 29.4 kcal/mol
Reaction energy: 1.6 kcal/mol

Reactant: Brc1ccc[nH]1.Cl
Product: ClC1(Br)CC=CN1
Barrier: 29.5 kcal/mol
Reaction energy: 3.4 kcal/mol